Calculated barriers (electronic energies, gas phase; relative to separate molecules; closed-shell steps only)

# C=CCC(C)N/C(O)=C\S

| product | barrier (eV) | kind |
|---|---|---|
| C=CCC(C)NC(=O)CS | 1.83 ± 0.03 | [1,3] hydrogen shift |
| C=CCC(C)N=C=CS.O | 2.86 ± 0.03 | loss of water |

# CC1(S)SC=C1C=N

| product | barrier (eV) | kind |
|---|---|---|
| C/C(S)=C(/C=N)C=S | 0.99 ± 0.03 | ring opening |
| C/C(S)=C(\C=N)C=S | 1.29 ± 0.03 | ring opening |
| CC(=S)/C(C=N)=C\S | 1.84 ± 0.02 |  |
| CC(=S)C(C=N)C=S | 1.97 ± 0.03 |  |
| C#CC=N.CC(=S)S | 3.22 ± 0.09 | retro-[2+2] cycloaddition |

# C=C/C=C(/O)O[SiH2]N

| product | barrier (eV) | kind |
|---|---|---|
| C/C=C\C(=O)O[SiH-][NH3+] | 2.08 ± 0.03 |  |
| C=CC=C=O.N[SiH2]O | 2.09 ± 0.02 |  |
| N[SiH2]C/C=C/C(=O)O | 2.12 ± 0.02 | [1,5] shift of a group |
| C[C@@H]1C=C(O)O[Si@H]1N | 2.21 ± 0.02 |  |

# C=C(C)O/C(C)=N\S

| product | barrier (eV) | kind |
|---|---|---|
| CC#N.CC(=O)CS | 2.19 ± 0.03 |  |

# CC(C)(Cl)C([SiH3])CCO

| product | barrier (eV) | kind |
|---|---|---|
| CC(C)(Cl)C1CCO[SiH2]1.[H][H] | 1.79 ± 0.03 | loss of hydrogen |
| C=C(C)C([SiH3])CCO.Cl | 1.89 ± 0.03 | loss of hydrogen chloride |
| CC(C)=C([SiH3])CCO.Cl | 2.03 ± 0.03 | loss of hydrogen chloride |
| CC(C)(Cl)CCCO[SiH3] | 2.75 ± 0.03 |  |
| C=CC([SiH3])C(C)(C)Cl.O | 2.98 ± 0.03 | loss of water |
| CCC([SiH2]O)C(C)(C)Cl | 3.33 ± 0.03 |  |
| C=O.CC([SiH3])C(C)(C)Cl | 4.05 ± 0.03 | loss of formaldehyde |

# N/C(=C\F)C(N)S

| product | barrier (eV) | kind |
|---|---|---|
| N/C(=C\F)C([NH3+])[S-] | 1.19 ± 0.02 | [1,3] hydrogen shift |
| N=C/C(N)=C/F.S | 1.77 ± 0.02 | loss of hydrogen sulfide |
| N/C=C\F.NC=S | 3.10 ± 0.02 |  |

# NC1(N)C=CC1.OC1=NSCN1

| product | barrier (eV) | kind |
|---|---|---|
| NC1(N)C=CC1.O=C1NCSN1 | 0.06 ± 0.04 | hydrogen shift, carried by another molecule |
| NC1(N)C=C[C@@H]1N1SCN[C@@H]1O | 2.68 ± 0.04 | addition |

# CSCCC(=N)CN

| product | barrier (eV) | kind |
|---|---|---|
| CSCCC1(N)CN1 | 2.72 ± 0.09 |  |
| NCC1(N)CCSC1 | 3.53 ± 0.02 |  |
| CCSC.N#CCN | 4.28 ± 0.03 |  |
| CN.CSCCC#N | 4.40 ± 0.02 | loss of methylamine |

# CC(C)/C=C/C([O-])CC#N

| product | barrier (eV) | kind |
|---|---|---|
| CC(C)[CH-]C(C=O)CC#N | 1.47 ± 0.03 | [1,2] shift of a group |
| CC(=O)/C=C/C(C)C.[C-]#N | 2.24 ± 0.03 | loss of cyanide |
| CC(C)=C[C@@H]1C(=N)C[C@@H]1[O-] | 2.58 ± 0.03 |  |

# C/C=C(\N)N(C)C(C)=O

| product | barrier (eV) | kind |
|---|---|---|
| C/N=C(\C)O.CC=C=N | 2.00 ± 0.03 |  |
| C/N=C(\N)C(C)C(C)=O | 2.04 ± 0.03 | [1,3] shift of a group |
| C=C([O-])/[N+](C)=C(/N)CC | 2.08 ± 0.03 | [1,5] hydrogen shift |
| C/C=C(\[NH-])[NH+](C)C(C)=O | 2.47 ± 0.03 | [1,3] hydrogen shift |
| C/[C-]=C(\N)[NH+](C)C(C)=O | 3.49 ± 0.03 | [1,3] hydrogen shift |

# C1=CCN=CC1.N[C@@H]1C[C@@H](N)N1

| product | barrier (eV) | kind |
|---|---|---|
| N[C@@H]1C[C@@H](N)N1[C@@H]1CC=NCC1 | 2.37 ± 0.04 | addition |
| N[C@@H]1C[C@@H](N[C@H]2CCC=NC2)N1 | 2.38 ± 0.04 | addition |
| N[C@@H]1C[C@@H](N[C@H]2CC=NCC2)N1 | 2.65 ± 0.04 | addition |

# CC1CSC1=S.NC(=O)S

| product | barrier (eV) | kind |
|---|---|---|
| CC(C=S)CSSC(N)=O | 2.80 ± 0.09 |  |